Computed reactions and their energies (electronic energies, gas phase; products apart; closed-shell steps only; ±0.6 kcal/mol)

COC(C)(CO)[CH2:1][CH2:2][F:3]>>COC(C)(CO)[CH:1]=[CH2:2].[FH:3]
broken C1–H4, C2–F3; formed F3–H4
reaction energy +13 kcal/mol

C[O:1][C:2](C)(CO)[CH2:3]CF>>C/[C:2](CO)=[CH:3]\CF.C[OH:1]
broken O1–C2, C3–H4; formed O1–H4
reaction energy +20 kcal/mol

C[O:1][C:2](C)(CCF)[CH2:3]O>>C/[C:2](CCF)=[CH:3]\O.C[OH:1]
broken O1–C2, C3–H4; formed O1–H4
reaction energy +15 kcal/mol

C[O:1][C:2](CO)(CCF)[CH3:3]>>C[OH:1].OC[C:2](CCF)=[CH2:3]
broken O1–C2, C3–H4; formed O1–H4
reaction energy +20 kcal/mol

C[C:3](CO)(CCF)[O:2][CH3:1]>>C[CH:3](CO)CCF.[CH2:1]=[O:2]
broken C1–H4, O2–C3; formed C3–H4
reaction energy +13 kcal/mol